Computed reactions, easiest found (electronic energies, gas phase; relative to separate molecules; products apart, ions in contact; closed-shell steps only; from a machine-learned potential)

**CC(O)CS.CCC#CN=O**

| product | reaction energy (kJ/mol) | barrier (kJ/mol) | kind |
|---|---|---|---|
| CC[C@@H](C#[N+][O-])SC[C@@H](C)O | -208 ± 3 | 122 ± 9 | addition |
| CC/C(=C\N=O)OC(C)CS | -174 ± 3 | 154 ± 3 | addition |
| CC(O)C=[SH+].CCC#C[N-]O | 135 ± 9 | 161 ± 9 | hydrogen transfer between molecules |

* * *

**C[C@@H](O)C(C)(C)[C@@H](C)F**

| product | reaction energy (kJ/mol) | barrier (kJ/mol) | kind |
|---|---|---|---|
| C=CC(C)(C)C(C)O.F | 65 ± 3 | 226 ± 3 | loss of hydrogen fluoride |
| C=CC(C)(C)C(C)F.O | 60 ± 3 | 299 ± 3 | loss of water |
| C.CC(F)C(C)(C)C=O | 46 ± 3 | 378 ± 3 | loss of methane |
| CC(C)C(C)F.CC=O | 56 ± 3 | 378 ± 3 | loss of acetaldehyde |

* * *

**CN1[C@@H]2CC[C@@]21F**

| product | reaction energy (kJ/mol) | barrier (kJ/mol) | kind |
|---|---|---|---|
| C[N+]1=CCC[C-]1F | -7 ± 2 | 164 ± 9 | ring opening |
| C=NC1(F)CCC1 | -111 ± 2 | 242 ± 2 |  |
| CNC1(F)C=CC1 | -71 ± 2 | 290 ± 2 |  |
| CNC1CC=C1F | -44 ± 2 | 303 ± 2 |  |

* * *

**CN1C(=C=O)C[C@@H]2O[C@@H]21**

| product | reaction energy (kJ/mol) | barrier (kJ/mol) | kind |
|---|---|---|---|
| CN1CC(=O)CC1=C=O | -85 ± 3 | 135 ± 3 |  |
| C=[N+]1/C(=C/[O-])C[C@@H]2O[C@@H]21 | 41 ± 3 | 164 ± 3 | [1,4] hydrogen shift |
| CN1C(=O)CCC1=C=O | -173 ± 3 | 284 ± 9 |  |
| C=N[C@H]1O[C@H]1CC#CO | 140 ± 3 | 286 ± 3 |  |
| C=N[C@H]1O[C@H]1CC=C=O | 12 ± 3 | 346 ± 9 |  |

* * *

**COC1=C(C)C([SiH3])NC1**

| product | reaction energy (kJ/mol) | barrier (kJ/mol) | kind |
|---|---|---|---|
| COc1c[nH]cc1C.[SiH4] | 8 ± 3 | 212 ± 3 |  |
| CO[C@@H]1CN[C@H]2[SiH2][C@@]12C | 54 ± 3 | 249 ± 3 |  |
| C=NC([SiH3])/C(C)=C/OC | 53 ± 3 | 362 ± 3 |  |

* * *

**COC(=O)COCS(C)=O**

| product | reaction energy (kJ/mol) | barrier (kJ/mol) | kind |
|---|---|---|---|
| COC(=O)CO[CH-][S+](C)O | 130 ± 3 | 222 ± 3 | [1,3] hydrogen shift |
| [CH2-][S+](O)COCC(=O)OC | 130 ± 3 | 229 ± 3 | [1,3] hydrogen shift |
| CO/C(O)=C/OCS(C)=O | 99 ± 3 | 230 ± 3 |  |
| COC1(O)CO[CH-][S+](C)O1 | 200 ± 3 | 239 ± 3 |  |
| CO/C(O)=C\OCS(C)=O | 140 ± 3 | 331 ± 3 | [1,3] hydrogen shift |
| COC(=O)C=O.[CH2-][S+](C)O | 152 ± 3 | 342 ± 3 |  |
| CCS(=O)OCC(=O)OC | -45 ± 3 | 357 ± 3 |  |

* * *

**CO.COCC(C)C**

| product | reaction energy (kJ/mol) | barrier (kJ/mol) | kind |
|---|---|---|---|
| CC(C)CO.COC | 1 ± 1 | 316 ± 1 |  |
| COCC(C)(C)C.O | -69 ± 1 | 403 ± 8 |  |

* * *

**CCO.COC**

| product | reaction energy (kJ/mol) | barrier (kJ/mol) | kind |
|---|---|---|---|
| CCOC.CO | 0 ± 1 | 319 ± 1 |  |
| CC(C)O.CO | -54 ± 1 | 416 ± 9 |  |
| CCCO.CO | -38 ± 1 | 421 ± 1 |  |

* * *

**COC.c1c[nH]cn1**

| product | reaction energy (kJ/mol) | barrier (kJ/mol) | kind |
|---|---|---|---|
| C1=NC=NC1.COC | 69 ± 2 | 172 ± 2 | hydrogen shift, carried by another molecule |
| COCC1C=NCN1 | 13 ± 2 | 287 ± 2 | addition |
| COCC1N=CCN1 | 10 ± 2 | 306 ± 9 | addition |
| CO[C@@H]1NC=N[C@@H]1C | -45 ± 2 | 369 ± 2 |  |

* * *

**C[C@@H](F)[C@@]1(S)C=C[C@@H]1C**

| product | reaction energy (kJ/mol) | barrier (kJ/mol) | kind |
|---|---|---|---|
| C/C=C\C=C(\S)C(C)F | -42 ± 3 | 144 ± 3 | ring opening |
| C/C=C/C=C(\S)C(C)F | -50 ± 3 | 154 ± 3 | ring opening |
| C[C@@H](F)[C@@]12S[C@@H]1C[C@@H]2C | -28 ± 3 | 247 ± 3 |  |
| C=C[C@@]1(S)C=C[C@@H]1C.F | 73 ± 3 | 249 ± 3 | loss of hydrogen fluoride |
| CC/C=C\C(=S)C(C)F | -39 ± 3 | 256 ± 3 |  |
| C=CF.CC1CC=C1S | 113 ± 3 | 271 ± 3 |  |
| C/C(F)=C1/C=CC1C.S | 86 ± 3 | 284 ± 9 | loss of hydrogen sulfide |

* * *

**C[C@@H]1CC[C@H](CCN=S)C1**

| product | reaction energy (kJ/mol) | barrier (kJ/mol) | kind |
|---|---|---|---|
| C=C1CCC(C)C1.C=NS | 39 ± 9 | 156 ± 9 |  |
| C[C@@H]1CC[C@H](C/C=N/S)C1 | -72 ± 9 | 218 ± 9 | [1,3] hydrogen shift |

* * *

**C=CC(N)(C=C)/C(C)=C(\C)S**

| product | reaction energy (kJ/mol) | barrier (kJ/mol) | kind |
|---|---|---|---|
| C=C[C@@]1(N)[C@H](C)[C@@]1(C)C(C)=S | -20 ± 3 | 186 ± 3 |  |
| C=CC([NH3+])(C=C)/C(C)=C(\C)[S-] | 154 ± 3 | 219 ± 3 | [1,5] hydrogen shift |
| C=CC(N)(C=C)C(C)C(C)=S | -22 ± 3 | 243 ± 3 | [1,3] hydrogen shift |
| C.C=CC(N)(C=C)C(C)=C=S | 70 ± 3 | 417 ± 3 | loss of methane |
| C=C[C@@]1(N)C=C[C@@](C)(S)[C@@H]1C | -97 ± 3 | 429 ± 3 |  |